Lowest calculated barriers found (gas phase, electronic energies; reactants and products apart; machine-learned potential)

From C#CNC(C)=O.CBC
  C#CNC(C)OB(C)C   barrier 6.2 ± 0.6 kcal/mol   ΔE -40.8 ± 0.6 kcal/mol  (addition)
From CN.CSNC(C)=O
  CN.CS/N=C(/C)O   barrier 24.8 ± 0.6 kcal/mol   ΔE 8.8 ± 0.6 kcal/mol
  CNC(C)(O)NSC   barrier 37.1 ± 0.6 kcal/mol   ΔE -0.1 ± 0.6 kcal/mol  (addition)
  CC(=O)CN.CSN   barrier 77.8 ± 0.6 kcal/mol   ΔE 8.8 ± 0.6 kcal/mol
From C=CC=C.CCCC(N)=O
  CCCC1(N)CC=CCO1   barrier 42.2 ± 0.7 kcal/mol   ΔE -7.7 ± 0.7 kcal/mol  ([4+2] cycloaddition)
  C=CCCOC(=N)CCC   barrier 45.7 ± 0.7 kcal/mol   ΔE 0.7 ± 0.7 kcal/mol  (addition)
  C/C=C\CC(CC)C(N)=O   barrier 49.3 ± 2.1 kcal/mol   ΔE -21.1 ± 0.7 kcal/mol  (addition)
  C=CCCNC(=O)CCC   barrier 66.4 ± 0.7 kcal/mol   ΔE -16.8 ± 0.7 kcal/mol  (addition)
From C=CCC(N)=O.C=P
  C=CCC(=N)OPC   barrier 19.0 ± 0.6 kcal/mol   ΔE -21.7 ± 0.6 kcal/mol  (addition)
  NC(=O)/C=C/CCP   barrier 20.1 ± 0.6 kcal/mol   ΔE -26.9 ± 0.6 kcal/mol  (addition)
  C=CCC(=N)OCP   barrier 29.6 ± 0.6 kcal/mol   ΔE -1.3 ± 0.6 kcal/mol  (addition)
  C=C/C=C(/N)OCP   barrier 37.4 ± 0.6 kcal/mol   ΔE 6.7 ± 0.6 kcal/mol  (addition)
From CC(=O)Nc1ccco1.P
  CC(=O)NC1(P)C=CCO1   barrier 43.3 ± 0.7 kcal/mol   ΔE -3.2 ± 0.7 kcal/mol  (addition)
  CC(=O)N[C@H]1C=C[C@H](P)O1   barrier 43.7 ± 0.7 kcal/mol   ΔE -4.8 ± 0.7 kcal/mol  (addition)
  CC(=O)NC1=CC(P)CO1   barrier 44.4 ± 2.1 kcal/mol   ΔE -8.5 ± 0.7 kcal/mol  (addition)
  CC(=O)N[C@H]1OC=C[C@@H]1P   barrier 48.3 ± 2.1 kcal/mol   ΔE -8.3 ± 0.7 kcal/mol  (addition)
  CC(O)(P)Nc1ccco1   barrier 50.1 ± 0.8 kcal/mol   ΔE 4.1 ± 0.7 kcal/mol  (addition)
  CC(=O)NC1(P)CC=CO1   barrier 52.8 ± 0.7 kcal/mol   ΔE -5.1 ± 0.7 kcal/mol  (addition)
  CC(=O)NC1=CCC(P)O1   barrier 56.6 ± 0.7 kcal/mol   ΔE -8.0 ± 0.7 kcal/mol  (addition)
  CC(Nc1ccco1)OP   barrier 65.8 ± 0.7 kcal/mol   ΔE -3.1 ± 0.7 kcal/mol  (addition)
From C=C/C=C/OC.CC(=O)NCl
  CO[C@H]1C=CCO[C@]1(C)NCl   barrier 37.9 ± 0.8 kcal/mol   ΔE -7.7 ± 0.8 kcal/mol  ([4+2] cycloaddition)
  COC/C=C\CN(Cl)C(C)=O   barrier 51.6 ± 0.8 kcal/mol   ΔE -11.8 ± 0.8 kcal/mol  (addition)
  C/C=C\C(CC(=O)NCl)OC   barrier 53.7 ± 0.8 kcal/mol   ΔE -20.0 ± 0.8 kcal/mol  (addition)
From S=C(CCl)C12CN=C(OC1)S2
  C=C(CN1SC1=O)C(=S)CCl   barrier 9.0 ± 2.1 kcal/mol   ΔE -43.8 ± 2.1 kcal/mol
  O=C=NC[C@]12CS[C@@]1(CCl)S2   barrier 18.0 ± 2.2 kcal/mol   ΔE -77.5 ± 2.2 kcal/mol
  S/C(=C/Cl)C12CN=C(OC1)S2   barrier 57.4 ± 2.1 kcal/mol   ΔE 3.1 ± 2.1 kcal/mol  ([1,3] hydrogen shift)
From C=CC(=C)OC.NC(=O)CCl
  C=CC(C)(OC)O/C(N)=C/Cl   barrier 39.6 ± 0.8 kcal/mol   ΔE 7.9 ± 0.8 kcal/mol  (addition)
  C=C(CCOC(=N)CCl)OC   barrier 42.8 ± 0.8 kcal/mol   ΔE -1.1 ± 0.8 kcal/mol  (addition)
  COC1=CCC(N)(CCl)OC1   barrier 47.3 ± 0.8 kcal/mol   ΔE -9.0 ± 0.8 kcal/mol  ([4+2] cycloaddition)
  CO/C(C)=C/CC(Cl)C(N)=O   barrier 49.2 ± 0.8 kcal/mol   ΔE -24.4 ± 0.8 kcal/mol  (addition)
  C=C[C@](C)(OC)[C@@H](Cl)C(N)=O   barrier 49.6 ± 2.2 kcal/mol   ΔE -15.2 ± 0.8 kcal/mol  (addition)
  C/C=C(\CC(Cl)C(N)=O)OC   barrier 51.0 ± 2.1 kcal/mol   ΔE -23.5 ± 0.8 kcal/mol  (addition)
  C=C=C(CC(N)(O)CCl)OC   barrier 51.3 ± 0.8 kcal/mol   ΔE 15.4 ± 0.8 kcal/mol  (addition)
  C=CC(COC(=N)CCl)OC   barrier 68.3 ± 0.8 kcal/mol   ΔE 7.1 ± 0.8 kcal/mol  (addition)
  C=C[C@H](C[C@@H](Cl)C(N)=O)OC   barrier 84.3 ± 0.8 kcal/mol   ΔE -15.7 ± 0.8 kcal/mol  (addition)